Calculated reactions, lowest barriers found (gas phase, electronic energies; relative to separate molecules; products apart, ions in contact; closed-shell steps only; from a machine-learned potential)

From CC(C)CC(=O)OC[SiH3]

| product | reaction energy (kJ/mol) | barrier (kJ/mol) | kind |
|---|---|---|---|
| CC(C)CC1OC[SiH2]O1 | -70 ± 3 | 220 ± 3 |  |
| C1O[SiH2]1.CC(C)CC=O | +121 ± 3 | 278 ± 3 |  |
| CC(C)C=C=O.OC[SiH3] | +180 ± 3 | 320 ± 3 |  |
| C=[SiH2].CC(C)CC(=O)O | +119 ± 3 | 324 ± 3 |  |
| CC(C)/C=C(\O)OC[SiH3] | +127 ± 3 | 331 ± 3 | [1,3] hydrogen shift |

From N=C1CCc2ncoc21

| product | reaction energy (kJ/mol) | barrier (kJ/mol) | kind |
|---|---|---|---|
| c1nc2c(o1)[C@H]1N[C@H]1C2 | +96 ± 3 | 359 ± 9 |  |
| N=C1[C@H]2C[C@]23N=CO[C@H]13 | +184 ± 3 | 378 ± 3 |  |
| CCc1ncoc1C#N | -27 ± 3 | 400 ± 3 |  |
| N#CCCC1=NCO[C]1 | +202 ± 3 | 408 ± 3 |  |

From O=C(CCCl)OC[SiH3]

| product | reaction energy (kJ/mol) | barrier (kJ/mol) | kind |
|---|---|---|---|
| ClCCC1OC[SiH2]O1 | -76 ± 2 | 217 ± 3 |  |
| C=CC(=O)OC[SiH3].Cl | +74 ± 2 | 256 ± 2 | loss of hydrogen chloride |
| C1O[SiH2]1.O=CCCCl | +120 ± 2 | 281 ± 3 |  |
| O/C(=C/CCl)OC[SiH3] | +116 ± 2 | 308 ± 2 | [1,3] hydrogen shift |
| O=C=CCCl.OC[SiH3] | +182 ± 2 | 323 ± 2 |  |
| O/C(=C\CCl)OC[SiH3] | +102 ± 2 | 328 ± 2 | [1,3] hydrogen shift |

From CS/C=N\Br.FC1=CCN=N1

| product | reaction energy (kJ/mol) | barrier (kJ/mol) | kind |
|---|---|---|---|
| CSC(NBr)n1nccc1F | -146 ± 3 | 61 ± 3 | addition |
| CSC#N.FC1=[N+]=NCC1.[Br-] | +69 ± 9 | 186 ± 9 | loss of bromide |

From C=C=C(CC)CO

| product | reaction energy (kJ/mol) | barrier (kJ/mol) | kind |
|---|---|---|---|
| C=O.CC#CCC | +72 ± 1 | 176 ± 1 | loss of formaldehyde |
| C=C.CC#CCO | +113 ± 1 | 241 ± 1 | loss of ethylene |
| C=CC1(CC)CO1 | -8 ± 1 | 289 ± 1 |  |
| C=C=CCC.C=O | +86 ± 1 | 365 ± 1 | loss of formaldehyde |

From C1C[C@H]2C[C@H]2P1.CC(O)C(=N)O

| product | reaction energy (kJ/mol) | barrier (kJ/mol) | kind |
|---|---|---|---|
| C[C@H](O)[C@](N)(O)P1CC[C@H]2C[C@H]21 | -64 ± 4 | 169 ± 4 | addition |

From O=C(Cl)C1CN1

| product | reaction energy (kJ/mol) | barrier (kJ/mol) | kind |
|---|---|---|---|
| C=[NH+]/C=C(\[O-])Cl | +22 ± 2 | 169 ± 2 | ring opening |
| Cl.O=C=C1CN1 | +199 ± 2 | 239 ± 2 | loss of hydrogen chloride |
| O=C1NCC1Cl | -51 ± 2 | 247 ± 2 |  |
| Cl.O=C1C2CN12 | +170 ± 2 | 248 ± 2 | loss of hydrogen chloride |
| C=N/C=C(\O)Cl | +19 ± 2 | 255 ± 2 |  |
| N=CCCl.[C-]#[O+] | -12 ± 2 | 268 ± 2 | loss of carbon monoxide |
| O[C@]1(Cl)[C@H]2CN21 | +135 ± 2 | 281 ± 2 |  |
| O=C=CNCCl | +31 ± 2 | 308 ± 2 |  |
| C=NCC(=O)Cl | -20 ± 2 | 314 ± 2 |  |
| O/C(Cl)=C1\CN1 | +138 ± 2 | 338 ± 2 | [1,3] hydrogen shift |

From COC(=O)CCl.Cl

| product | reaction energy (kJ/mol) | barrier (kJ/mol) | kind |
|---|---|---|---|
| COC(O)(Cl)CCl | +10 ± 2 | 87 ± 2 | addition |
| CO.O=C(Cl)CCl | +57 ± 2 | 119 ± 2 |  |
| CCl.O=C(O)CCl | -14 ± 2 | 261 ± 2 |  |
| CCl.COC(=O)Cl | +19 ± 2 | 305 ± 2 |  |